Isomers, calculated energies in eV (gas phase, electronic energies; best shapes found; ±0.03 eV)

CCC(O)(Cl)COC=O < O[C@H]1CC[C@](O)(Cl)CO1 < CCC(O)OCC(=O)Cl < COC(O)CCC(=O)Cl < O=CCCC(O)(Cl)CO
0.00, 0.11, 0.34, 0.37, 0.44

---

C/C=C1/NC[C@H](O)[C@H]1CF < C=N[C@H]1[C@H](CF)CO[C@H]1C < C=C/C(=N\C)C(CO)CF < C=N/C(=C/C)C(CO)CF
0.00, 0.44, 0.68, 0.73

---

N#CC1=CC(=S)OCC1 < N#CC(C#CS)CC=O < N#CC(=C=C=S)CCO < N#CC1=C=C(S)OCC1
0.00, 1.53, 1.68, 2.11

---

N#C/C=N\C(O)(F)Br < N#CC(O)/N=C(\F)Br < OC1(/N=C(\F)Br)C=N1
0.00, 0.16, 1.54

---

C=C(O)/C(C=N)=C(/C)CC < C/C(O)=C(\C=N)C1(C)CC1 < C=C(O)/C(=C\N)C1(C)CC1 < C=C/C(C)=C(\CN)C(=C)O
0.00, 0.05, 0.21, 0.28

---

CC1=CCOB(O)O1 < C/C=C1\COB(O)O1 < C=C=C(C)OB(O)O < CC#CCOB(O)O < CC1=C(OB(O)O)C1
0.00, 0.21, 1.08, 1.16, 1.90